Calculated start, saddle point and product (gas phase, electronic energies; from a machine-learned potential, ±3 kJ/mol)

C=C(C)[C@@H]1N[C@H]1C(=O)O → C=C(C)/C=[NH+]/C=C(\[O-])O (ring opening)

Start (Å)
C 0.24 -1.26 -0.22
N 1.56 -0.75 -0.62
C 0.72 0.07 0.23
C 0.25 -2.39 0.74
O 1.00 -2.50 1.68
O -0.72 -3.29 0.47
C 0.03 1.29 -0.26
C -1.10 1.76 0.60
C 0.41 1.93 -1.37
H -0.54 -1.29 -0.97
H 1.49 -0.43 -1.58
H 1.07 0.10 1.26
H -0.65 -3.97 1.15
H -1.54 2.67 0.21
H -1.87 0.99 0.67
H -0.75 1.96 1.62
H 1.26 1.60 -1.96
H -0.11 2.81 -1.71

Saddle point (Å), 132 kJ/mol above the start
C 0.29 -1.58 -0.23
N 1.21 -0.55 -0.08
C 0.35 0.31 0.53
C 0.62 -2.92 0.24
O 1.66 -3.25 0.78
O -0.38 -3.79 -0.00
C -0.17 1.50 -0.09
C -0.91 2.46 0.78
C 0.01 1.70 -1.42
H -0.64 -1.41 -0.75
H 1.85 -0.25 -0.80
H 0.10 0.07 1.56
H -0.07 -4.65 0.33
H -1.31 3.29 0.19
H -1.75 1.97 1.28
H -0.26 2.87 1.55
H 0.49 0.96 -2.04
H -0.35 2.60 -1.90

Product (Å), +5 kJ/mol from the start
C -0.29 -2.06 0.33
N 0.02 -0.78 0.07
C -0.59 0.35 0.39
C 0.67 -3.00 -0.16
O 1.69 -2.69 -0.77
O 0.35 -4.29 0.09
C -0.13 1.64 -0.08
C -0.68 2.82 0.66
C 0.73 1.78 -1.11
H -1.19 -2.32 0.84
H 0.89 -0.71 -0.45
H -1.47 0.27 1.01
H 1.06 -4.81 -0.31
H -0.34 3.75 0.21
H -1.77 2.82 0.63
H -0.37 2.81 1.70
H 1.09 0.95 -1.70
H 1.08 2.76 -1.40

Bond lengths, start to saddle to product (Å; atoms in order): C1-C3 1.49, 2.04, 2.43